Computed reactions, easiest found (electronic energies, gas phase; reactants and products apart)

product, barrier, reaction energy (kJ/mol)

**CN1CC1(C)CCl**
C=[N+](C)[C-](C)CCl	177 ± 2	70 ± 2
CNC/C(C)=C/Cl	259 ± 2	-36 ± 2
CNC/C(C)=C\Cl	263 ± 2	-35 ± 2
C=NCC(C)CCl	263 ± 9	-58 ± 2
C=C(CCl)CNC	278 ± 2	-31 ± 2
C=NC(C)(C)CCl	291 ± 9	-63 ± 2

---

**C#N.C=CC(C)=O**
CC1=CCN=CO1	115 ± 2	-63 ± 2
C/C(O)=C/CC#N	133 ± 2	-81 ± 2
CC1=CCC=NO1	160 ± 2	65 ± 2
C=CC(=C)OC=N	162 ± 2	15 ± 2
[C-]#[N+]C(C)(O)C=C	193 ± 2	25 ± 2
C=C=C(C)OC=N	219 ± 2	76 ± 2
C/C=C(/C)OC#N	243 ± 2	0 ± 2
CC(=O)C1C=NC1	269 ± 2	13 ± 2

---

**C=P(C)(C)C.CC(=O)O**
CC(=O)OP(C)(C)(C)C	-64 ± 3	-121 ± 3
C=C(O)OP(C)(C)(C)C	71 ± 3	2 ± 3

---

**COC/C=C/C=[N+]=[N-]**
COCC1C=CN=N1	100 ± 2	-51 ± 2
COCC1C=C1.N#N	137 ± 2	-42 ± 2